Easiest reactions found, calculated (electronic energies, gas phase; products apart; ±0.5 kcal/mol)

Reactions of C/C(O)=C/S(C)=O

| product | barrier (kcal/mol) | reaction energy (kcal/mol) | kind |
|---|---|---|---|
| C.CC(=O)C=S=O | 52.4 | 7.8 | loss of methane |
| C/C(O)=[C-]/[S+](C)O | 57.6 | 43.5 | [1,3] hydrogen shift |
| [CH2-]/C(O)=C/[S+](C)O | 58.9 | 32.2 | [1,5] hydrogen shift |
| [CH2-][S+](O)/C=C(/C)O | 62.0 | 31.0 | [1,3] hydrogen shift |